Calculated barriers (electronic energies, gas phase; relative to separate molecules; closed-shell steps only)

reactant: C=C1C/C1=N\OC#N
product: C=C(C#N)COC#N
barrier: 21.6 ± 2.1 kcal/mol

---

reactant: CC(C)(N)C(C)(N)CCC=N
product: C=C(N)C(C)(C)N.CCC=N
barrier: 88.4 ± 0.8 kcal/mol

reactant: CC(C)(N)C(C)(N)CCC=N
product: CC(=N)C(C)(C)N.CCC=N
barrier: 98.4 ± 0.8 kcal/mol

reactant: CC(C)(N)C(C)(N)CCC=N
product: C#N.CCC(C)(N)C(C)(C)N
barrier: 103.1 ± 0.8 kcal/mol

---

reactant: C/N=C/C(C)N.FC1=CON1
product: C=N[C@H]([C@@H]1ON[C@H]1F)[C@H](C)N
barrier: 31.1 ± 0.8 kcal/mol